Isomers by computed energy, kJ/mol (gas phase, electronic energies; best shapes found; ±3 kJ/mol)

CC(=O)NC(C)(F)NN  0
C/C(O)=N\C(C)(F)NN  53
C=C(O)NC(C)(F)NN  101